Easiest reactions found, calculated (gas phase, electronic energies; reactants and products apart; closed-shell steps only; from a machine-learned potential)

CCCC12SN1CN2C
→ CCCC1=[N+](C)CN1[S-]: barrier 52 ± 3 kJ/mol; reaction energy -27 ± 3 kJ/mol
→ CCCC1=S=NCN1C: barrier 124 ± 3 kJ/mol; reaction energy -27 ± 3 kJ/mol
→ C=NC.CCCC1=NS1: barrier 152 ± 9 kJ/mol; reaction energy 61 ± 3 kJ/mol
→ CCCC1(S)N=CN1C: barrier 224 ± 9 kJ/mol; reaction energy -68 ± 3 kJ/mol
→ CC/C=C1/SNCN1C: barrier 278 ± 3 kJ/mol; reaction energy -90 ± 3 kJ/mol

C/N=N/CCN.O=C=CNS
→ CN(NCCN)SNC=C=O: barrier 149 ± 9 kJ/mol; reaction energy -55 ± 3 kJ/mol

N#CC1=NC[C@H]2C[C@@H](Br)[C@@H]12
→ N#CC1=CC(Br)CCC=N1: barrier 258 ± 3 kJ/mol; reaction energy -13 ± 3 kJ/mol
→ C=CC/N=C(C#N)\C=C\Br: barrier 260 ± 3 kJ/mol; reaction energy 90 ± 3 kJ/mol
→ N=C=C1N=C[C@H]2C[C@@H](Br)[C@@H]12: barrier 431 ± 3 kJ/mol; reaction energy 100 ± 3 kJ/mol